Addition, calculated (gas phase, electronic energies; relative to the pair in contact; closed-shell steps only; machine-learned potential)

(barrier, reaction energy; kJ/mol)
C[C+](C)C.Cc1ccc(CCl)cc1>>CC1=CC(C(C)(C)C)C(CCl)=C[CH+]1  5 ± 4  -12 ± 4
C[O-].N#Cc1ccc(CCl)cc1>>COC1C=C(C#N)[CH-]C=C1CCl  35 ± 4  2 ± 4
C=[NH2+].Nc1ccc(CCl)cc1>>NC[NH2+]c1ccc(CCl)cc1  49 ± 3  -31 ± 3
C=[N+]([O-])[O-].COC(=O)/C=C/c1ccc(C)cc1>>COC([O-])(/C=C/c1ccc(C)cc1)C[N+](=O)[O-]  60 ± 5  30 ± 5
Fc1ccc(CCl)cc1.[OH-]>>OC1(CCl)C=C[C-](F)C=C1  62 ± 3  61 ± 3
C[C+](C)C.ClCc1ccccc1>>CC(C)CC1C=C[C+](CCl)C=C1  77 ± 4  -14 ± 4
C[C+](C)C.FCCl>>CC(C)C[Cl+]CF  85 ± 2  53 ± 2
C#CCCCl.[C-]#N>>N#C/C=[C-]\CCCl  86 ± 2  -12 ± 2
C=CCCCl.CC#[O+]>>C=C=[O+]C(C)CCCl  89 ± 2  29 ± 2
C=CCCCl.C=[NH2+]>>CC(C=[NH2+])CCCl  92 ± 2  -151 ± 2
C#CCCCl.CC#[O+]>>[O+]#CC/C=C/CCCl  198 ± 2  -97 ± 2
C=C(C)CCl.CC(=O)[O-]>>C=C([O-])OC(C)(C)CCl  222 ± 3  67 ± 3
N#CCCCl.O=[N+]=O>>O=[N+](O)N=C=CCCl  227 ± 3  116 ± 2
ClCCc1ccccc1.[BH4-]>>[BH3-]C1(CCCl)C=CCC=C1  230 ± 3  32 ± 3
ClCCc1ccccc1.[BH4-]>>[BH3-]C1C=CCC=C1CCCl  234 ± 3  28 ± 3